Calculated barriers (electronic energies, gas phase; relative to separate molecules; closed-shell steps only; from a machine-learned potential)

# COC(=O)/C=C\C=O.NO
* CO/C([O-])=C/C(C=O)[NH2+]O, activation energy 11.6 ± 0.7 kcal/mol
* COC(=O)C(/C=C\O)ON, activation energy 29.8 ± 0.8 kcal/mol
* COC(O)(/C=C\C=O)ON, activation energy 40.4 ± 0.7 kcal/mol

---

# C=CC(=O)OC.C=CO
* COC(=O)CCCC=O, activation energy 23.9 ± 0.4 kcal/mol
* C=CC(O)(CC=O)OC, activation energy 25.2 ± 0.4 kcal/mol
* COC1=CCCC(O)O1, activation energy 26.0 ± 0.4 kcal/mol
* COC(=O)C(C)CC=O, activation energy 27.0 ± 0.4 kcal/mol
* C=COC/C=C(\O)OC, activation energy 31.6 ± 0.4 kcal/mol
* C=C(O)C/C=C(\O)OC, activation energy 51.8 ± 0.4 kcal/mol
* C=COC(C)C(=O)OC, activation energy 55.9 ± 0.4 kcal/mol
* C=CC(OC)OCC=O, activation energy 65.5 ± 0.4 kcal/mol

---

# C=CO.COC(=O)/C=C/Oc1ccccc1
* COC(=O)CC(CC=O)Oc1ccccc1, activation energy 28.1 ± 0.6 kcal/mol
* COC(=O)/C=C/OC1(CC=O)C=CC=CC1, activation energy 46.1 ± 0.7 kcal/mol
* COC(=O)/C=C/OC1=CCC(CC=O)C=C1, activation energy 47.8 ± 0.7 kcal/mol

---

# C=CSCBr.NC(F)=C=C=O
* CC(SCBr)C(=C=O)C(=N)F, activation energy 26.3 ± 0.8 kcal/mol
* CC(NC(F)=C=C=O)SCBr, activation energy 42.7 ± 0.8 kcal/mol
* N[C@@]1(F)C#CO[C@H](SCBr)C1, activation energy 46.2 ± 0.8 kcal/mol
* N[C@@]1(F)C#COC[C@@H]1SCBr, activation energy 60.5 ± 0.8 kcal/mol

---

# CC1C=C/C(=C\Cl)C(=O)C1
* C=C/C=C\C(=C/Cl)C(=C)O, activation energy 67.1 ± 0.7 kcal/mol
* CC1=CC=C(CCl)C(=O)C1, activation energy 73.7 ± 0.7 kcal/mol
* O=C1C[C@@H]2C[C@@H]2C=C1CCl, activation energy 84.0 ± 2.1 kcal/mol
* C[C@@H]1CC(=O)C2=C[C@@H]1[C@@H]2Cl, activation energy 89.1 ± 0.8 kcal/mol

---

# COC(=O)/C=C/OC(C)=O.c1ccoc1
* CO/C(O)=C/C(OC(C)=O)c1ccco1, activation energy 46.2 ± 0.6 kcal/mol

---

# CC=C1[C@@H]2C[C@@H]12.SC#CC1=CC1
* C[C@H](C(=C=S)C1=CC1)C1[C@@H]2C[C@@H]12, activation energy 18.8 ± 0.8 kcal/mol
* C[C@H]1C(S)=C=C2C[C@H]2C12[C@@H]1C[C@H]12, activation energy 28.9 ± 1.0 kcal/mol

---

# CC1C=C(F)OC(C)(C)C1
* C/C=C/C(=O)F.C=C(C)C, activation energy 41.2 ± 0.7 kcal/mol
* C=C(C)CC(C)CC(=O)F, activation energy 44.2 ± 0.7 kcal/mol
* C=C(C)CC(C)/C=C(\O)F, activation energy 61.9 ± 0.7 kcal/mol
* CC(C#CF)CC(C)(C)O, activation energy 123.6 ± 0.7 kcal/mol

---

# C=NP(CC=C=S)C(C)=S
* C=NP1CC=C([S-])[S+]=C1C, activation energy 20.3 ± 0.7 kcal/mol
* C=CC(=S)S/C(C)=P/N=C, activation energy 24.3 ± 0.8 kcal/mol
* C=CC(=S)C/N=P\C(C)=S, activation energy 27.3 ± 0.7 kcal/mol
* C=NP1CC#CSSC1C, activation energy 46.8 ± 0.7 kcal/mol

---

# C=CSC(C)(CN)SC
* CC=S.CS/C(C)=C/N, activation energy 44.4 ± 0.6 kcal/mol
* C=C(CN)SC.CC=S, activation energy 47.9 ± 0.6 kcal/mol
* CS[C@@]1(C)CN[C@H](C)S1, activation energy 58.4 ± 0.7 kcal/mol
* C=CS.CS/C(C)=C/N, activation energy 58.9 ± 0.6 kcal/mol
* [CH-]=C[SH+]C(C)(CN)SC, activation energy 84.9 ± 0.6 kcal/mol
* C=CSC(C)SC.C=N, activation energy 101.3 ± 0.6 kcal/mol

---

# CC(C)C#C[SiH3]
* CC(C)=C=C=[SiH2].[H][H], activation energy 74.6 ± 0.4 kcal/mol
* CC1C/C1=C/[SiH3], activation energy 105.0 ± 0.4 kcal/mol
* C#C[SiH3].C=CC, activation energy 107.1 ± 0.4 kcal/mol

---

# CC/C(C)=C(\C[SiH3])C(O)CC
* CC[C@@H](C)[C@@]1([C@H](O)CC)C[SiH2]1, activation energy 55.4 ± 0.8 kcal/mol
* C=C(CC)/C(=C/CC)C[SiH3].O, activation energy 63.9 ± 0.8 kcal/mol
* C=C(/C(C)=C\C)C(O)CC.[SiH4], activation energy 65.4 ± 0.8 kcal/mol
* CC[C@@H](C)[C@@]1(C[SiH3])O[C@H]1CC, activation energy 73.1 ± 0.8 kcal/mol
* C.C=C(C)/C(=C\[SiH3])C(O)CC, activation energy 81.0 ± 2.1 kcal/mol
* CC[C@@]1(C)CC[C@@H](O)[C@@H]1C[SiH3], activation energy 106.2 ± 0.8 kcal/mol